Calculated relative energies of isomers, kJ/mol (gas phase, electronic energies; best shapes found; ±3 kJ/mol)

isomer,energy
CC(C)C#CN=C=O,0
CC1(C)C=C1N=C=O,59
CC(C)=C=C=NC=O,66

isomer,energy
CC#CC1(N)C=COC1,0
C=C1OCC1(N)C#CC,67
C#CC(N)(C#CC)CO,106
C=C=C1C(=C)C1(N)CO,142
CC#CC12COC[C-]1[NH2+]2,232